[R]C#N with hydrogen bromide (addition): calculated barriers against R (gas phase, electronic energies; relative to separate molecules; lowest routes found)

R = trifluoromethyl: Br.N#CC(F)(F)F → N=C(Br)C(F)(F)F

| R | barrier (kJ/mol) | reaction energy (kJ/mol) |
|---|---|---|
| dimethylamino | 43 ± 2 | -60 ± 2 |
| methylthio | 107 ± 1 | -42 ± 2 |
| 4-aminophenyl | 111 ± 3 | -23 ± 3 |
| cyclobutyl | 113 ± 2 | -25 ± 2 |
| tert-butyl | 113 ± 2 | -21 ± 2 |
| trimethylsilyl | 116 ± 2 | +12 ± 2 |
| 4-methoxyphenyl | 117 ± 3 | -23 ± 3 |
| 4-methylphenyl | 122 ± 3 | -23 ± 3 |
| vinyl | 126 ± 2 | -28 ± 2 |
| methyl | 132 ± 1 | -19 ± 2 |
| 2-furyl | 132 ± 2 | -32 ± 3 |
| trifluoromethoxy | 133 ± 2 | -90 ± 3 |
| 4-cyanophenyl | 135 ± 3 | -28 ± 3 |
| carboxymethyl | 137 ± 2 | -29 ± 2 |
| oxiranyl | 137 ± 2 | -37 ± 2 |
| propynyl | 142 ± 2 | -9 ± 2 |
| fluoro | 142 ± 1 | -107 ± 2 |
| acetyl | 147 ± 2 | -40 ± 2 |
| cyanomethyl | 148 ± 2 | -37 ± 2 |
| methylsulfinyl | 157 ± 2 | -63 ± 2 |
| methoxycarbonyl | 161 ± 2 | -33 ± 2 |
| difluoromethyl | 162 ± 2 | -48 ± 2 |
| H | 165 ± 1 | -25 ± 1 |
| trifluoromethyl | 174 ± 2 | -49 ± 2 |